Lowest calculated barriers found (gas phase, electronic energies; products apart)

From Br/C=C/C=C/C1CO1
1. Br[C@H]1C=C[C@@H]1[C@@H]1CO1; barrier 39.9 ± 0.6 kcal/mol, energy change 9.9 ± 0.6 kcal/mol  (ring closure (ring of 4))
2. C=[O+][CH-]/C=C/C=C/Br; barrier 51.2 ± 2.1 kcal/mol, energy change 34.8 ± 2.1 kcal/mol  (ring opening)
3. O=C/C=C\C/C=C/Br; barrier 51.6 ± 2.1 kcal/mol, energy change -17.4 ± 0.6 kcal/mol
4. OCC=C=C/C=C/Br; barrier 73.2 ± 0.6 kcal/mol, energy change 2.3 ± 0.6 kcal/mol
5. Br.C#C/C=C/C1CO1; barrier 74.8 ± 0.6 kcal/mol, energy change 33.0 ± 0.6 kcal/mol  (loss of hydrogen bromide)
6. OC/C=C/C=C=CBr; barrier 86.5 ± 0.6 kcal/mol, energy change 3.0 ± 0.6 kcal/mol